Lowest calculated barriers found (electronic energies, gas phase; relative to the pair in contact; products in contact; closed-shell steps only)

Reactant: CP(C)C#N.[Br-]
Product: CP(C)Br.[C-]#N
Reaction energy: 31.1 ± 0.5 kcal/mol
Barrier: 60.7 ± 0.4 kcal/mol

Reactant: CP(C)C#N.[Br-]
Product: CBr.C[P-]C#N
Reaction energy: 43.7 ± 0.5 kcal/mol
Barrier: 77.5 ± 2.0 kcal/mol